Isomers by computed energy, kJ/mol (gas phase, no zero-point energy; best shapes found; machine-learned potential, ±2 kJ/mol)

N=c1cccc(N)[nH]1  0
N=C1C=CCC(=N)N1  15
N=C1CC=CC(N)=N1  22
N#CC/C=C\C(=N)N  66
C=CCC(=N)N=C=N  136
C=C/C=C(/N)N=C=N  144
N=C1C=C[C@@H]2[C@@H](N)N12  160